[R]CC#N with 1,3-butadiene ([4+2] cycloaddition): computed barriers against R (gas phase, no zero-point energy; relative to separate molecules; lowest routes found; from a machine-learned potential, ±0.7 kcal/mol)

R = silyl: C=CC=C.N#CC[SiH3] → [SiH3]CC1=NCC=CC1

R,barrier / kcal/mol,reaction energy / kcal/mol
methylthio,27.4,-25.2
dimethylamino,27.8,-22.4
trifluoromethyl,28.0,-26.0
formyl,28.0,-24.9
silyl,30.4,-21.6
cyclopropyl,30.5,-21.0
methyl,30.5,-20.5
propargyl,30.9,-22.1
H,31.1,-20.8
dihydroxyboryl,31.6,-21.8